Dissociation: 6 computed examples (gas phase, electronic energies; products in contact; closed-shell steps only; from a machine-learned potential)

barrier, reaction energy in kJ/mol
CO[C@](N)(NCCl)[C@H](N)CBr | C=[NH+][C@@](N)(OC)[C@H](N)CBr.[Cl-] | 105 ± 3 | 53 ± 3
C/C(CO)=C(\N)P(C)CO | C=[OH+].C[P-]/C(N)=C(/C)CO | 275 ± 9 | 250 ± 9
COC[NH2+]CF | C=[O+]C.NCF | 101 ± 2 | 92 ± 2
CC(C)(C)[N+]#CCN | C=[NH2+].[C-]#[N+]C(C)(C)C | 76 ± 2 | 36 ± 2
NC1(Br)CCCC1 | [Br-].[NH2+]=C1CCCC1 | 67 ± 2 | 26 ± 2
CN(C)/C=C/O[N+](=O)[O-] | C[N+](C)=CC=O.O=N[O-] | 19 ± 3 | 17 ± 9